Ring closure (ring of 5), calculated (electronic energies, gas phase)

reaction energy in kJ/mol
- O=C=C(Br)NC=O → [O-]c1oc[nH+]c1Br: -6 ± 2
- S=NC(=S)C1=CC1 → [S-]C1=C2CC2[S+]=N1: -53 ± 9
- C=NN(C#CBr)NNN → NNN[N+]1=NCC(Br)=[C-]1: -54 ± 3
- C=COC#C/N=C(\C)CC → CC/C(C)=N/C1=[C-][O+]=CC1: 75 ± 3
- C=C(Br)C(=N)C(N)F → [NH-]C1=C(Br)C[NH2+]C1F: 172 ± 2